Calculated reactions, lowest barriers found (gas phase, electronic energies; reactants and products apart; closed-shell steps only)

{"reactant": "C=CN(C)C(C)/C=N/C", "reactions_kcal_mol": [{"product": "C/C=N\\C.C=C/C=N/C", "reaction_energy": 17.1, "barrier": 59.8, "error": 0.7}, {"product": "CC1=CN(C)C(C)N1C", "reaction_energy": -12.0, "barrier": 63.6, "error": 0.6}, {"product": "C=CN(C)/C(C)=C/NC", "reaction_energy": 3.8, "barrier": 70.4, "error": 0.6, "type": "[1,3] hydrogen shift"}, {"product": "C/C=C/NC.C=C=NC", "reaction_energy": 27.8, "barrier": 71.0, "error": 0.6}, {"product": "C/N=C/C(C)=N/C.C=C", "reaction_energy": 14.7, "barrier": 74.8, "error": 0.6, "type": "loss of ethylene"}]}

{"reactant": "C=c1cc(C)sc1=C=N", "reactions_kcal_mol": [{"product": "Cc1cc(C)c(C#N)s1", "reaction_energy": -41.4, "barrier": 28.1, "error": 0.7, "type": "[1,5] hydrogen shift"}, {"product": "C=C1C=C(C)SC12C=N2", "reaction_energy": 16.4, "barrier": 58.3, "error": 2.1}, {"product": "C=c1cc(C)c(=C=N)s1", "reaction_energy": -2.2, "barrier": 91.4, "error": 0.7, "type": "[1,5] hydrogen shift"}]}

{"reactant": "CC#CCN=C=S.CN(C)C", "reactions_kcal_mol": [{"product": "CC#CC/N=C(/S)CN(C)C", "reaction_energy": -4.2, "barrier": 68.4, "error": 2.2, "type": "addition"}]}

{"reactant": "CN.COC(=O)CN=C=S", "reactions_kcal_mol": [{"product": "CNC(O)(CN=C=S)OC", "reaction_energy": -2.0, "barrier": 34.9, "error": 0.7, "type": "addition"}]}